Calculated barriers (gas phase, electronic energies; relative to separate molecules; closed-shell steps only; from a machine-learned potential)

reaction, barrier (kJ/mol)
O=C(F)N1ON1Cl.O=C1NC2=C1C2>>C=C1C(=O)NC1=O.O=C(F)/N=N/Cl  33 ± 4
CS/C=C(\C)Cl>>CC#CSC.Cl  287 ± 2
CS/C=C(\C)Cl>>C=C=CSC.Cl  297 ± 2
C=C[C@H]1CC=C1[C@@H](C)O>>C=C/C=C(/C=C)C(C)O  136 ± 2
C=C[C@H]1CC=C1[C@@H](C)O>>C[C@H]1O[C@H](C)[C@H]2CC=C12  259 ± 2
CC1CCC/C1=N\S>>CC1CCC/C1=[NH+]\[S-]  204 ± 2
CC1CCC/C1=N\S>>CC1CCC=C1N=[SH2]  252 ± 2
CC1CCC/C1=N\S>>CC1=C(NS)CCC1  314 ± 2
CC1CCC/C1=N\S>>CCCC(C)=C=NS  418 ± 2